Loss of acetaldehyde: 10 computed examples (electronic energies, gas phase; products apart; closed-shell steps only; from a machine-learned potential)

reaction energy, barrier in kcal/mol
CC(O)C(C=O)C=O>>CC=O.O=C/C=C/O  16.4 ± 0.3  32.8 ± 0.3
C[C@H](O)O[C@](O)(F)N=C=O>>CC=O.O=C=NC(O)(O)F  12.8 ± 0.7  45.2 ± 0.7
CC(O)N(CCl)CON>>CC=O.NOCNCCl  14.5 ± 0.6  46.6 ± 0.6
C=CC(C=O)(CF)OCC>>C=C/C(=C\O)CF.CC=O  6.5 ± 0.7  56.7 ± 0.7
C=CC(C=O)(CF)OCC>>C=CC1(CF)CO1.CC=O  23.2 ± 0.7  71.5 ± 0.7
C[C@H]([C@@H](C)O)[C@H](C)S>>CC=O.CCC(C)S  13.1 ± 0.6  90.2 ± 0.6
C[C@H](O)[C@@H]1OCC[C@@H]1NO>>CC=O.ONC1CCOC1  18.6 ± 0.7  93.2 ± 0.7
C[C@H](O)[C@H](Cl)CCP>>CC=O.PCCCCl  15.9 ± 0.6  95.3 ± 0.6
C[C@H](O)[C@@H](O)CCN>>CC=O.NCCCO  19.3 ± 0.6  97.3 ± 0.6
C#CN(C)CC(C)O>>C#CN(C)C.CC=O  16.2 ± 0.6  97.3 ± 0.6